Easiest reactions found, calculated (electronic energies, gas phase; products apart; closed-shell steps only; machine-learned potential)

product, barrier, reaction energy (kJ/mol)

CCC=C=C(C)N1CO1
CC/C=C/C(C)=N\C=O	85 ± 9	-326 ± 3
CCC#C/C(C)=N\CO	110 ± 9	-208 ± 3
CC/C=C1/OCN=C1C	113 ± 9	-329 ± 3
CC/C=C1\CON=C1C	211 ± 3	-220 ± 3

---

CC(C)(C)CC(=O)/C=C\O
CC(C)(C)C/C(O)=C/C=O	15 ± 2	1 ± 2
C=C(C)C.C=C(O)/C=C\O	258 ± 2	164 ± 2

---

C[C@H]1C[C@@H](O)O[C@]1(C)S
CC(=S)C(C)CC(O)O	158 ± 3	34 ± 3
C[C@@H](CC=O)[C@](C)(O)S	188 ± 3	37 ± 3
CCCC(O)OC(C)=S	315 ± 3	4 ± 3

---

C=C1CC[C@H]2[C@H](F)[C@@]12F
C=C1CCC=C1C(F)F	240 ± 9	-100 ± 3
CC1=C(F)C(F)C=CC1	269 ± 3	-95 ± 3
C=C1CC=CC1(F)CF	277 ± 3	-61 ± 3
FC1=C2CC[C@H]1[C@H](F)C2	339 ± 9	193 ± 9
C=C1CCC2=CC12F.F	341 ± 3	177 ± 3
C[C@]12CC[C@@H]3[C@@]1(F)[C@@]32F	377 ± 9	117 ± 3
C=C1CCC2=C1C2F.F	380 ± 3	197 ± 3

---

CCB/C(C)=C\C=C/N
CC[BH-]1[NH+]=CC=CC1C	117 ± 3	-83 ± 3

---

CS/C(O)=C/C(=O)CC(F)(F)F
CSC(=O)/C=C(\O)CC(F)(F)F	3 ± 4	-25 ± 4
CSC(=O)CC(=O)CC(F)(F)F	257 ± 4	-12 ± 4
CC(F)(F)F.CSC(=O)C=C=O	290 ± 4	62 ± 4
CS/C(O)=C/C(O)=C\C(F)(F)F	319 ± 4	84 ± 4
CS/C(O)=C/C(=O)C=C(F)F.F	366 ± 4	119 ± 4